Calculated reaction path (gas phase, no zero-point energy; machine-learned potential, ±0.8 kcal/mol)

C=NC(/C=C/P)=N/C(=O)CC → C=N/C(=C/C(P)CC)N=C=O ([1,5] shift of a group)

Start (Å)
C 0.5 1.1 -3.5
N -0.4 1.1 -2.6
C -0.1 0.5 -1.4
C -1.2 -0.4 -0.9
C -1.0 -1.4 -0.2
P -2.4 -2.4 0.6
N 1.0 0.7 -0.8
C 1.3 0.3 0.4
O 2.1 -0.7 0.6
C 0.8 1.2 1.6
C 1.1 0.6 2.9
H 1.4 0.5 -3.4
H 0.3 1.6 -4.5
H -2.2 -0.1 -1.2
H -0.0 -1.8 0.1
H -3.4 -2.1 -0.4
H -2.1 -3.7 0.0
H -0.2 1.3 1.4
H 1.3 2.1 1.4
H 0.8 1.3 3.7
H 2.2 0.4 3.1
H 0.6 -0.4 3.1

Saddle point (Å), 58.5 kcal/mol above the start
C 0.7 1.7 -3.5
N -0.2 1.2 -2.8
C 0.1 0.4 -1.7
C -0.9 -0.3 -1.1
C -0.7 -1.0 0.0
P -2.1 -1.6 1.1
N 1.3 0.5 -1.1
C 1.6 0.1 0.0
O 2.5 -0.4 0.6
C 0.2 0.6 1.5
C 0.5 -0.2 2.7
H 1.8 1.5 -3.2
H 0.5 2.4 -4.3
H -1.9 -0.1 -1.5
H 0.2 -1.6 0.2
H -3.1 -1.5 0.1
H -1.9 -3.0 0.8
H -0.9 0.8 1.4
H 0.7 1.5 1.4
H 0.4 0.4 3.6
H 1.6 -0.5 2.7
H -0.1 -1.1 2.9

Product (Å), -8.0 kcal/mol from the start
C 1.1 1.1 -3.7
N 0.1 0.9 -2.9
C 0.4 0.3 -1.7
C -0.7 0.0 -0.8
C -0.5 -0.6 0.5
P -1.8 -1.9 0.8
N 1.7 0.1 -1.4
C 2.4 -0.1 -0.4
O 3.1 -0.3 0.5
C -0.6 0.5 1.6
C -0.2 -0.0 3.0
H 2.1 0.9 -3.5
H 0.8 1.6 -4.7
H -1.6 0.3 -1.2
H 0.4 -1.1 0.6
H -2.9 -1.1 0.4
H -1.7 -2.5 -0.4
H -1.6 0.9 1.7
H 0.1 1.3 1.3
H -0.2 0.8 3.7
H 0.8 -0.4 3.0
H -0.8 -0.8 3.3

Changing bonds at start, saddle and product (Å; atoms numbered as listed): C8–C10 1.51, 2.15, 3.60; C5–C10 3.63, 2.33, 1.54